Substituent effects on [R]C=CC=C with hydrogen sulfide (addition), calculated (electronic energies, gas phase; relative to separate molecules; closed-shell steps only; lowest routes found; from a machine-learned potential)

R = acetamido: C=C/C=C/NC(C)=O.S → CC(=O)N/C=C/CCS

R,barrier / kcal/mol,reaction energy / kcal/mol
silyl,52.6 ± 0.4,-17.1 ± 0.4
H,52.7 ± 0.4,-17.4 ± 0.3
methyl,52.7 ± 0.5,-17.3 ± 0.4
4-fluorophenyl,53.2 ± 0.9,-15.9 ± 0.8
acetamido,56.3 ± 0.6,-16.1 ± 0.6